Calculated reactions, lowest barriers found (electronic energies, gas phase; relative to separate molecules; ±0.4 kcal/mol)

Reactant: C=CO.OCS
Product: CC(O)SCO
Barrier: 40.0 kcal/mol
Reaction energy: -25.2 kcal/mol

Reactant: C=CO.OCS
Product: CC(O)OCS
Barrier: 40.9 kcal/mol
Reaction energy: -22.9 kcal/mol